Calculated barriers (electronic energies, gas phase; relative to the pair in contact; from a machine-learned potential)

CP(C)C1[CH2:1][S:2]1.[O-][N+]([O-])=[CH2:3]>>CP(C)C([CH2:1][CH2:3][N+](=O)[O-])[S-:2]
broken C1-S2; formed C1-C3
activation energy 14.2 ± 0.7 kcal/mol

CP(C)[CH:2]1C[S:1]1.[O-][N+]([O-])=[CH2:3]>>CP(C)[CH:2](C[S-:1])[CH2:3][N+](=O)[O-]
broken S1-C2; formed C2-C3
activation energy 18.1 ± 0.7 kcal/mol

CP(C)[CH:3]1[CH2:1][S:2]1.[O-][N+]([O-])=[CH2:4]>>CP(C)[CH:3]=[CH2:1].O=[N+]([O-])[CH2:4][S-:2]
broken C1-S2, S2-C3; formed S2-C4
activation energy 53.6 ± 2.4 kcal/mol

C1NC1[SH:1].C=[N+]([O-])[O-:2]>>C1NC1[S-:1].C=[N+]([O-])[OH:2]
broken S1-H3; formed H3-O2
activation energy 0.5 ± 0.6 kcal/mol

C1NC1[SH:1].[O-][N+]([O-])=[CH2:2]>>C1NC1[S-:1].O=[N+]([O-])[CH3:2]
broken S1-H3; formed H3-C2
activation energy 8.3 ± 0.6 kcal/mol

[CH2:1]1[NH:2][CH:3]1[SH:4].[O-][N+]([O-])=[CH2:5]>>O=[N+]([O-])[CH2:5][CH2:1][CH:3]=[NH:2].[SH-:4]
broken C1-N2, C3-S4; formed C1-C5
activation energy 28.3 ± 0.6 kcal/mol

C=[N+]([O-])[O-:5].[CH2:1]1[NH:2][CH:3]1[SH:4]>>C=[N+]([O-])[O:5][CH2:1][CH:3]=[NH:2].[SH-:4]
broken C1-N2, C3-S4; formed C1-O5
activation energy 33.7 ± 0.6 kcal/mol

C1[NH:1][CH:2]1[SH:3].C=[N+]([O-])[O-:4]>>C=[N+]([O-])[O:4][CH:2](C[NH2:1])[S-:3]
broken N1-C2, S3-H5; formed N1-H5, C2-O4
activation energy 42.5 ± 0.6 kcal/mol